Computed reactions, easiest found (gas phase, electronic energies; relative to separate molecules; products apart, ions in contact; machine-learned potential)

From C=CC(Br)N=C.C=C[C@@H]1C[C@@H]1Br

| product | barrier (eV) | reaction energy (eV) | kind |
|---|---|---|---|
| C=N/C(Br)=C\C[C@H](C)[C@@H]1C[C@@H]1Br | 1.47 ± 0.04 | -1.28 ± 0.04 | addition |

---

From CCC1(C)CON1C

| product | barrier (eV) | reaction energy (eV) | kind |
|---|---|---|---|
| C=O.CC/C(C)=N/C | 1.64 ± 0.09 | -1.08 ± 0.02 | retro-[2+2] cycloaddition |
| C=O.CC/C(C)=N\C | 1.71 ± 0.09 | -1.05 ± 0.02 | retro-[2+2] cycloaddition |

---

From C[C@@]1(Cl)CCO[C@@H]1S

| product | barrier (eV) | reaction energy (eV) | kind |
|---|---|---|---|
| CC(Cl)(C=S)CCO | 1.70 ± 0.02 | 0.47 ± 0.02 |  |
| C=C1CCOC1S.Cl | 2.30 ± 0.03 | 0.84 ± 0.02 | loss of hydrogen chloride |
| CC1CCOC1=S.Cl | 2.43 ± 0.02 | 0.08 ± 0.02 | loss of hydrogen chloride |
| C[C@@H]1[C@H](Cl)CO[C@@H]1S | 2.96 ± 0.03 | 0.10 ± 0.02 |  |
| CC(Cl)(C=O)CCS | 3.09 ± 0.02 | 0.02 ± 0.02 |  |
| C/C(C=[SH+])=C/CO.[Cl-] | 3.63 ± 0.03 | 2.69 ± 0.02 | loss of chloride |
| C=C[C@@](C)(Cl)[C@H](O)S | 3.79 ± 0.02 | 0.48 ± 0.02 |  |